Easiest reactions found, calculated (electronic energies, gas phase; products apart; closed-shell steps only; machine-learned potential)

product, barrier, reaction energy (kJ/mol)

Reactions of NC(=S)Cc1ccc(F)cc1
N=C(S)Cc1ccc(F)cc1	161 ± 3	45 ± 3
N=C1CC2(C=CC(F)=CC2)S1	296 ± 9	156 ± 3
N=C1C[C@H]2C=CC(F)=C[C@@H]2S1	342 ± 9	122 ± 3
Cc1ccc(F)cc1.N=C=S	380 ± 3	69 ± 3


Reactions of C/C=N/C1(C)CSC=C=C1N
C=C(C)/N=C/C.NC#CC=S	203 ± 3	110 ± 3


Reactions of CC(C#N)/C(Cl)=C\F
C[C@@]1(C#N)[C@@H](Cl)[C@H]1F	318 ± 2	38 ± 2
CC1(/C(Cl)=C\F)C=N1	333 ± 9	166 ± 2


Reactions of NC(=S)Cc1ccco1
N=C(S)Cc1ccco1	165 ± 3	48 ± 3
N/C(S)=C\c1ccco1	226 ± 3	45 ± 3
N/C(S)=C/c1ccco1	256 ± 3	60 ± 3
N=C([S-])CC1=CCC=[O+]1	333 ± 3	324 ± 3
NC(=S)/C=C1/C=CCO1	362 ± 3	34 ± 3
N=C1CC2=CCC(O2)S1	378 ± 3	152 ± 3
Cc1ccco1.N=C=S	382 ± 3	67 ± 3


Reactions of CN(C)CC(N)=S
CN(C)CC(=N)S	170 ± 2	55 ± 2
CN(C)/C=C(\N)S	241 ± 2	70 ± 2
C=C(N)S.C=NC	255 ± 2	142 ± 2
CN(C)/C=C(\[NH3+])[S-]	339 ± 2	144 ± 2
CN1CC(N)(S)C1	356 ± 2	99 ± 2
CN(C)C.N=C=S	401 ± 2	84 ± 2


Reactions of NC1=C(N)[SiH2]C(Br)C#C1
NC1=C=C=C(Br)[SiH2]C1N	203 ± 3	36 ± 3
N=C1[SiH2]C(Br)C=C=C1N	332 ± 9	-60 ± 3


Reactions of CC1=C(C=O)N(C)CCO1
C=C1OCCN(C)/C1=C/O	135 ± 3	67 ± 3


Reactions of C=C(C(F)NS)N(C)C
CN(C)[C@]1(C)SN[C@H]1F	128 ± 3	7 ± 3
C=C(/C=N\S)N(C)C.F	203 ± 3	45 ± 3